Easiest reactions found, calculated (gas phase, electronic energies; reactants and products apart; from a machine-learned potential)

reaction, barrier, reaction energy (kcal/mol)
C=[N+](C)[O-].FCc1ccc(F)cc1 -> CN1C[C@@H]2C(CF)=CC=C(F)[C@@H]2O1 | 25 ± 1 | 0 ± 1
C=[N+](C)[O-].FCc1ccc(F)cc1 -> C=[N+]([CH2-])OCc1ccc(F)cc1.F | 56 ± 1 | 30 ± 1
C=[N+](C)[O-].NC(=O)CF -> CN(CN)OC(=O)CF | 30 ± 1 | -8 ± 1
C=[N+](C)[O-].NC(=O)CF -> C=NC.O=C(CF)[NH2+][O-] | 64 ± 1 | 45 ± 1
C=[N+](C)[O-].NC(=O)CF -> C=NO.CF.N=C1CO1 | 98 ± 2 | 55 ± 1
C=[N+](C)[O-].OB(O)CF -> CN(CCF)OB(O)O | 36 ± 1 | -43 ± 1
C=[N+](C)[O-].OB(O)CF -> CN(O)CC(F)B(O)O | 46 ± 1 | -19 ± 1
C=[N+](C)[O-].OB(O)CF -> C=[N+](C)OB([O-])O.CF | 51 ± 1 | 3 ± 1
FCc1ccncc1.O=[O+][O-] -> FCC1=CC=N[C@@H]2OOO[C@H]12 | 14 ± 1 | -26 ± 1
FCc1ccncc1.O=[O+][O-] -> FC[C@@]12C=CN=C[C@@H]1OOO2 | 14 ± 1 | -22 ± 1
FCc1ccncc1.O=[O+][O-] -> OOOC(F)c1ccncc1 | 24 ± 2 | -51 ± 1
FCc1ccncc1.O=[O+][O-] -> OOOc1cc(CF)ccn1 | 29 ± 2 | -53 ± 1
FCc1ccncc1.O=[O+][O-] -> OOOc1cnccc1CF | 33 ± 2 | -43 ± 1
NCCF.O=[O+][O-] -> NC(CF)OOO | 15 ± 2 | -50 ± 1
NCCF.O=[O+][O-] -> OOONCCF | 22 ± 1 | -16 ± 1
CS(=O)CF.O=[O+][O-] -> CS1(=O)(CF)OOO1 | 7 ± 1 | -11 ± 1
CS(=O)CF.O=[O+][O-] -> O=S(CF)COOO | 28 ± 2 | -42 ± 1